Calculated barriers (gas phase, electronic energies; relative to separate molecules; from a machine-learned potential, ±9 kJ/mol)

C1=CCC=NN=1.CNC(C)N=S
* CN[C@@H](C)N([S-])[C@H]1CC=C=[N+]=N1, activation energy 51 kJ/mol  (addition)